Computed reactions, easiest found (electronic energies, gas phase; reactants and products apart; closed-shell steps only; from a machine-learned potential)

reaction, barrier, reaction energy (kJ/mol)
CNCCC1(CO)CP1C>>C=C(CCNC)CP(C)O,237 ± 9,-93 ± 3
CNCCC1(CO)CP1C>>C=PC(C)(CO)CCNC,304 ± 9,24 ± 3
CNCCC1(CO)CP1C>>CNCCC1(P(C)C)CO1,319 ± 3,27 ± 3
CNCCC1(CO)CP1C>>C=O.CNCCC1CP1C,369 ± 3,78 ± 3
C/N=C1\N=CC1=O.N=CSO>>C=N[C@]1([C@H](N)SO)N=CC1=O,126 ± 3,-60 ± 3
C/N=C1\N=CC1=O.N=CSO>>C=NC1(NCSO)N=CC1=O,131 ± 3,-54 ± 3
C/C=C\C(C)=C=C=NC>>CN=C=C1CCC=C1C,266 ± 9,-123 ± 3
[BH3-]O[N+](=O)CCl>>BON(O)CCl,89 ± 2,-170 ± 2
[BH3-][O+](C)C(=O)/C=C\B(O)O>>BOC.O=C/C=C\B(O)O,98 ± 3,-60 ± 3
C[C@H]1N[C@]12C=CNC2>>CC(N)C1=CC=NC1,245 ± 2,-82 ± 2
C[C@H]1N[C@]12C=CNC2>>C=[NH+][CH-]/C=C1\NC1C,250 ± 3,205 ± 2
C[C@H]1N[C@]12C=CNC2>>CC(N)C1=C=CNC1,268 ± 9,142 ± 2
C[C@H]1N[C@]12C=CNC2>>CCNC1=CC=NC1,289 ± 2,-82 ± 2
C[C@H]1N[C@]12C=CNC2>>C=CC1(N)C=CNC1,291 ± 2,-32 ± 2
NC1=CCOS1>>C=CC(N)=S=O,114 ± 2,-5 ± 2
NC1=CCOS1>>N=C1CCOS1,261 ± 2,-34 ± 2
NC1=CCOS1>>N=C=CCOS,293 ± 2,96 ± 2
CCC(C)C(N)(N)/C=C/O>>CCC(C)C(=N)/C=C/O.N,237 ± 3,31 ± 3
CCC(C)C(N)(N)/C=C/O>>CCC(C)C(N)(N)CC=O,266 ± 3,-33 ± 3
CCC(C)C(N)(N)/C=C/O>>C=CO.CCC(C)C(=N)N,324 ± 3,29 ± 3
CCC(C)C(N)(N)/C=C/O>>C=C.CCC(N)(N)/C=C/O,487 ± 3,106 ± 3